Lowest calculated barriers found (electronic energies, gas phase; products apart; closed-shell steps only; machine-learned potential)

C=CCC(O)(O)C(OC)OC
→ C=CC.COC(OC)C(=O)O: barrier 200 ± 2 kJ/mol, energy change +31 ± 2 kJ/mol  (loss of propene)
→ C=CCC(=O)C(OC)OC.O: barrier 207 ± 2 kJ/mol, energy change +54 ± 2 kJ/mol  (loss of water)
→ COC1(OC)C(C)CC1(O)O: barrier 292 ± 9 kJ/mol, energy change -5 ± 2 kJ/mol
→ C=CCC(O)=C(OC)OC.O: barrier 307 ± 2 kJ/mol, energy change +95 ± 2 kJ/mol  (loss of water)

* * *

C=C(N)C(CC)CCl
→ C/C(N)=C\CCl.C=C: barrier 243 ± 2 kJ/mol, energy change +106 ± 2 kJ/mol  (loss of ethylene)
→ C/C(N)=C/CCl.C=C: barrier 246 ± 2 kJ/mol, energy change +96 ± 2 kJ/mol  (loss of ethylene)
→ CCC(CCl)C(C)=N: barrier 267 ± 2 kJ/mol, energy change -20 ± 2 kJ/mol  ([1,3] hydrogen shift)
→ [CH-]=C([NH3+])C(CC)CCl: barrier 319 ± 2 kJ/mol, energy change +298 ± 2 kJ/mol  ([1,3] hydrogen shift)
→ C=C([NH3+])[C-](CC)CCl: barrier 325 ± 2 kJ/mol, energy change +243 ± 2 kJ/mol  ([1,3] hydrogen shift)
→ C=C=N.CCCCCl: barrier 465 ± 2 kJ/mol, energy change +122 ± 2 kJ/mol

* * *

CON(C)B(N)C=N
→ C=NB(N)C=N.CO: barrier 265 ± 2 kJ/mol, energy change -45 ± 2 kJ/mol  (loss of methanol)
→ C=NOC.N=CBN: barrier 287 ± 2 kJ/mol, energy change +163 ± 2 kJ/mol
→ COB(N)N(C)C=N: barrier 363 ± 3 kJ/mol, energy change -323 ± 2 kJ/mol
→ CON(C)B1NC1N: barrier 364 ± 2 kJ/mol, energy change +149 ± 2 kJ/mol

* * *

C=C(C)C1(N)CO1
→ C=C(C)C(=N)CO: barrier 130 ± 2 kJ/mol, energy change -58 ± 2 kJ/mol
→ C=C(C)C(=[NH2+])C[O-]: barrier 133 ± 2 kJ/mol, energy change +131 ± 2 kJ/mol  (ring opening)
→ CC(C)=C(N)C=O: barrier 234 ± 2 kJ/mol, energy change -104 ± 2 kJ/mol

* * *

C=C(O)N=C=COC(C)O
→ C[C@@H](O)O[C@H]1[C]N=C(O)C1: barrier 143 ± 3 kJ/mol, energy change +55 ± 3 kJ/mol  (ring closure (ring of 5))
→ C=C(O)/N=C/C=O.CC=O: barrier 145 ± 3 kJ/mol, energy change -48 ± 3 kJ/mol  (loss of acetaldehyde)
→ C=C=O.CC(O)OC=C=N: barrier 184 ± 3 kJ/mol, energy change +60 ± 3 kJ/mol  (loss of ketene)
→ C=C(O)N=C=CO.CC=O: barrier 196 ± 3 kJ/mol, energy change +61 ± 3 kJ/mol  (loss of acetaldehyde)
→ C=O.CC=O.[C-]#[N+]C(=C)O: barrier 197 ± 3 kJ/mol, energy change +97 ± 3 kJ/mol
→ C=C(O)/N=C\C=O.C=CO: barrier 208 ± 3 kJ/mol, energy change +14 ± 3 kJ/mol
→ C#CO.CC(O)OCC#N: barrier 228 ± 3 kJ/mol, energy change +79 ± 3 kJ/mol

* * *

C1=C2OC1SOCS2
→ O=C1C=CSOCS1: barrier 83 ± 2 kJ/mol, energy change -210 ± 2 kJ/mol  (ring opening)
→ O=CC1[C]SCOS1: barrier 143 ± 3 kJ/mol, energy change +4 ± 2 kJ/mol
→ S=C=CC1OCOS1: barrier 149 ± 3 kJ/mol, energy change -107 ± 2 kJ/mol
→ C=O.S=C1O[C@@H]2S[C@H]12: barrier 155 ± 2 kJ/mol, energy change -47 ± 2 kJ/mol  (loss of formaldehyde)
→ S=C1O[C@@H]2SOC[C@H]12: barrier 165 ± 2 kJ/mol, energy change -184 ± 2 kJ/mol  ([1,3] shift of a group)